Computed reactions, easiest found (gas phase, electronic energies; reactants and products apart; machine-learned potential)

{"reactant": "O=C=C(F)C#CSCC1=CC1", "reactions_kcal_mol": [{"product": "C=C1CC1C(=C=S)C(F)=C=O", "barrier": 18, "reaction_energy": -26, "error": 1, "type": "[3,3] sigmatropic shift"}, {"product": "C=C=CCC(=C=S)C(F)=C=O", "barrier": 43, "reaction_energy": -31, "error": 1}]}

* * *

{"reactant": "CN(C)C1=CC(=O)OC1=O.O=P(O)(O)O", "reactions_kcal_mol": [{"product": "CN(C)C1=CC(=O)OC1(O)OP(=O)(O)O", "barrier": 12, "reaction_energy": 0, "error": 1, "type": "addition"}]}

* * *

{"reactant": "CS.O=C1C=C(C(F)(F)F)C(=O)O1", "reactions_kcal_mol": [{"product": "CS[C@H]1C(=O)OC(=O)[C@@H]1C(F)(F)F", "barrier": 35, "reaction_energy": -24, "error": 1, "type": "addition"}, {"product": "CSC(=O)/C(=C\\C(=O)O)C(F)(F)F", "barrier": 37, "reaction_energy": -10, "error": 1}, {"product": "CSC(=O)/C=C(\\C(=O)O)C(F)(F)F", "barrier": 37, "reaction_energy": -10, "error": 1}, {"product": "CSC1(C(F)(F)F)CC(=O)OC1=O", "barrier": 47, "reaction_energy": -25, "error": 1, "type": "addition"}, {"product": "O=C=C(C(CS)C(=O)O)C(F)(F)F", "barrier": 72, "reaction_energy": -2, "error": 1}]}

* * *

{"reactant": "CCO[C@H](N)[C@H]1CN1", "reactions_kcal_mol": [{"product": "[CH2-]/[NH+]=C\\C(N)OCC", "barrier": 50, "reaction_energy": 21, "error": 1, "type": "ring opening"}, {"product": "CCO.N=CC1CN1", "barrier": 56, "reaction_energy": 16, "error": 1, "type": "loss of ethanol"}, {"product": "CCO.N/C=C1\\CN1", "barrier": 74, "reaction_energy": 30, "error": 1, "type": "loss of ethanol"}, {"product": "NC[C@H]1CCO[C@@H]1N", "barrier": 97, "reaction_energy": -28, "error": 2}]}